Isomers by computed energy, kcal/mol (gas phase, no zero-point energy; best shapes found; machine-learned potential, ±0.6 kcal/mol)

isomer,energy
CO/C(=N/CO)C(C)O,0.0
CO/N=C(/OC)C(C)O,35.4
CO/N=C(/O)C(C)OC,36.1
CON[C@@]1(OC)O[C@H]1C,60.1